[1,5] shift of a group: 10 computed examples (gas phase, no zero-point energy; closed-shell steps only; from a machine-learned potential)

reaction energy in kJ/mol
CP([SiH3])C(=C=C=O)CCN>>C/P=C(/C#CO[SiH3])CCN  9 ± 3
C#CCC(=O)/N=C\C1CCC1>>C#CC/C1=N/C=C/CCCO1  89 ± 3
CC(=O)/N=C\NC(C)=O>>CC(=O)O/C(C)=N\C=N  51 ± 3
CC#C/C=N\C(=O)CC>>CCC(C)=C=CN=C=O  -40 ± 3
O=C(C[SiH3])/N=C\C1CC1>>[SiH3]CC1=NC=CCCO1  -19 ± 3
FC(F)c1ccc(C(F)(F)F)cc1>>FC(F)=C1C=CC(F)(C(F)F)C=C1  175 ± 4
O=C(CCCl)/N=C\c1ccco1>>O=C=N/C=C1/OC=CC1CCCl  29 ± 4
C#C/C=N\C(=O)C[Si](C)(C)C>>C[Si](C)(C)CC=C=CN=C=O  -46 ± 3
C#CC1=C[C@H]2C[C@@H]12>>C1=CCC2C=CC=12  92 ± 1
CC(=O)/N=C\c1ccc(Cl)cc1>>CC1C=C(Cl)C=C/C1=C/N=C=O  67 ± 4